Computed reactions, easiest found (gas phase, electronic energies; products apart; from a machine-learned potential)

Start: OC1(S)CC1(Br)Br

| product | barrier (kcal/mol) | reaction energy (kcal/mol) | kind |
|---|---|---|---|
| Br.C=C(Br)C(O)=S | 32.3 ± 0.5 | -11.1 ± 0.5 | loss of hydrogen bromide |
| O.S=C1CC1(Br)Br | 42.7 ± 0.5 | +19.1 ± 0.5 | loss of water |
| OC(=S)CC(Br)Br | 50.8 ± 2.1 | -30.5 ± 0.5 |  |
| O=C1CC1(Br)Br.S | 55.3 ± 0.5 | +23.1 ± 0.5 | loss of hydrogen sulfide |
| CC(Br)(Br)C(O)=S | 56.7 ± 0.5 | -28.2 ± 0.5 |  |